Lowest calculated barriers found (electronic energies, gas phase; products apart; closed-shell steps only; from a machine-learned potential)

reaction, barrier, reaction energy (kJ/mol)
C=NC(CC)C(=C)OC>>C=C.C=N/C=C(\C)OC,251 ± 3,+95 ± 3
C=NC(CC)C(=C)OC>>C=[NH+][C-](CC)C(=C)OC,299 ± 3,+81 ± 3
C=NC(CC)C(=C)OC>>C=N/C(CC)=C(/C)OC,332 ± 3,+11 ± 3
C=NC(CC)C(=C)OC>>C#COC.CC/C=N/C,336 ± 3,+200 ± 3
C=NC(CC)C(=C)OC>>[CH]NC(CC)C(=C)OC,347 ± 3,+147 ± 3
CC(C)(C=O)C(C)(N)CN>>CC1(C)[C@@H](O)NC[C@@]1(C)N,114 ± 3,-30 ± 3
CC(C)(C=O)C(C)(N)CN>>C=C(C)C(C)(N)CN.C=O,341 ± 3,+130 ± 3
CC(C)(C=O)C(C)(N)CN>>CC(=N)CN.CC(C)C=O,396 ± 3,+64 ± 3
CC(C)(C=O)C(C)(N)CN>>CC(=N)C(C)(C)C=O.CN,438 ± 3,+73 ± 3
CC(C)(C=O)C(C)(N)CN>>C=N.CC(N)C(C)(C)C=O,439 ± 3,+99 ± 3
CC(C)(C=O)C(C)(N)CN>>C[C@@H](C=O)C[C@](C)(N)CN,470 ± 9,-1 ± 3
COC(C#C[SiH2]O)=C(C)C>>C=O.CC(C)=C=C=C[SiH2]O,242 ± 3,+107 ± 3
COC(C#C[SiH2]O)=C(C)C>>C#CC(OC)=C(C)C.O=[SiH2],273 ± 3,+234 ± 3
COC(C#C[SiH2]O)=C(C)C>>CC(C)=C1OCC=C1[SiH2]O,290 ± 3,-113 ± 3